Isomers by computed energy, kcal/mol (gas phase, electronic energies; best shapes found)

isomer,energy
O=CC(S)CF,0.0
COC(=S)CF,3.7 ± 0.4
OCC(=S)CF,6.0 ± 0.4
OC/C(S)=C/F,8.9 ± 0.4
OC/C(S)=C\F,9.8 ± 0.4
FC1(S)COC1,19.8 ± 0.4
FCC1(S)CO1,20.4 ± 0.4

isomer,energy
CC(N=C=O)C1=CC1,0.0
CC1=[NH+]C([O-])=C2CC12,6.3 ± 0.6
CC1NC(=O)C2=C1C2,14.1 ± 0.6
CC1=C2CC2=C(O)N1,25.4 ± 0.6
CC1N=C(O)C2=C1C2,26.4 ± 0.6
C/C=C1\CC12NC2=O,26.8 ± 0.6
CC1NC(O)=C2C=C21,58.1 ± 0.6

isomer,energy
CC[Si@H](Cl)[C@H](C)C(C)(C)N,0.0
CC[Si@](N)(C(C)C)[C@@H](C)Cl,4.5 ± 0.7
CC[Si@H]([C@@H](C)Cl)C(C)(C)N,34.3 ± 0.7

isomer,energy
C=C1C/C(=N/NC=S)C1=O,0.0
C=CCC(=C=O)/N=N/C=S,16.5 ± 0.7
C=C1CC(/N=N/C=S)=C1O,19.4 ± 0.7
C=C=C(O)C(=C)/N=N/C=S,38.6 ± 0.7
CC1=C([O-])C(=[N+]=NC=S)C1,50.3 ± 2.2
C=C1CC1(O)C#[N+]/N=C/[S-],59.0 ± 0.7

isomer,energy
B/C=C(\C=C)ON=C=S,0.0
B/C=C(/C=C)ON=C=S,5.9 ± 2.1
[BH2-]=CC1=CCC(N=O)=[S+]1,13.9 ± 2.1
BC#C[C@H]1C[C@]1(S)N=O,26.1 ± 2.1
BC=C=CCC(=S)N=O,26.9 ± 2.1

isomer,energy
[SiH3]C1C=CC=CC=C1,0.0
[SiH3][C@@H]1[C@@H]2C=CC=C[C@H]12,4.3 ± 0.6
[SiH2]=CC1C=CC=CC1,22.8 ± 0.6
[SiH2]=CC1C=CCC=C1,23.3 ± 0.6

isomer,energy
CC1=C=CCC[SiH2]1,0.0
C=C=C(C)[SiH2]C=C,2.4 ± 0.5
C=C/[SiH]=C(\C)C=C,9.5 ± 0.5

isomer,energy
CCC(=O)C(C)(N)CC,0.0
C=C(C)C(N)(CC)OC,20.7 ± 0.6
C=C(C)C([NH3+])([CH-]C)OC,96.5 ± 0.6

isomer,energy
CN1[C@H](S)CC(C)(C)[C@@H]1F,0.0
CN(C=S)C(F)C(C)(C)C,1.6 ± 0.7
C[NH+]1C([S-])CC(C)(C)C1F,22.8 ± 0.7

isomer,energy
C/C(=C/C[SiH3])N=C=O,0.0
C/C=C(/C)N1[SiH2]C1=O,16.8 ± 0.6
CC1=CCOC([SiH3])=N1,17.3 ± 0.6
C=C/C(C)=N\C(=O)[SiH3],20.6 ± 0.6
C=CC(C)/N=C1/O[SiH2]1,27.5 ± 0.6
C=C=C(C)/N=C(\O)[SiH3],40.6 ± 0.6